Lowest calculated barriers found (electronic energies, gas phase; relative to separate molecules; products apart, ions in contact; closed-shell steps only)

reaction, barrier, reaction energy (eV)
C=CC(C)B(C)N(O)CC>>C=CC(C)[B-]1(C)O[NH+]1CC  2.59 ± 0.03  -0.11 ± 0.03
C=CC(C)B(C)N(O)CC>>CB1[C@@H](C)CC[C@H](C)N1O  4.24 ± 0.03  -1.00 ± 0.03
NC(=S)C[SiH3]>>C=C(N)S[SiH3]  1.26 ± 0.02  0.14 ± 0.02
NC(=S)C[SiH3]>>N=C(S)C[SiH3]  1.67 ± 0.02  0.50 ± 0.02
NC(=S)C[SiH3]>>C=C([S-])[NH2+][SiH3]  1.94 ± 0.02  1.31 ± 0.02
NC(=S)C[SiH3]>>N/C(S)=C/[SiH3]  2.34 ± 0.02  0.65 ± 0.02
NC(=S)C[SiH3]>>NC1(S)C[SiH2]1  2.41 ± 0.02  1.35 ± 0.02
NC(=S)C[SiH3]>>N[SiH2]CC=S  2.84 ± 0.02  -0.39 ± 0.02
CN1CO1.ClC1CNCS1>>CNC[O-].ClC1=[S+]CNC1  1.83 ± 0.09  0.91 ± 0.09
C[BH2-]C(C=[N+](C)C)CCO>>B[C@@H](CCO)[C@@H](C)N(C)C  1.36 ± 0.03  -0.13 ± 0.03
C[BH2-]C(C=[N+](C)C)CCO>>CBC(CCO)CN(C)C  2.40 ± 0.03  -0.60 ± 0.03
C[BH2-]C(C=[N+](C)C)CCO>>BC.CN(C)C1CCCO1  2.74 ± 0.03  0.19 ± 0.03
C[BH2-]C(C=[N+](C)C)CCO>>C=O.C[BH2-]C(C)C=[N+](C)C  4.01 ± 0.03  0.87 ± 0.03